Easiest reactions found, calculated (gas phase, electronic energies; reactants and products apart; closed-shell steps only; from a machine-learned potential)

# F/C=C(/P)C1N=N1

| product | reaction energy (kcal/mol) | barrier (kcal/mol) | kind |
|---|---|---|---|
| F/C=C(/[PH-])C1N=[NH+]1 | +42.3 ± 2.1 | 43.8 ± 2.1 | [1,4] hydrogen shift |
| FCC(=P)C1N=N1 | +0.2 ± 0.5 | 55.1 ± 0.5 | [1,3] hydrogen shift |
| C1=NN1.FC=C=P | +60.5 ± 0.5 | 72.0 ± 0.5 |  |

# CC1NN1CP.NC1=NOS1

| product | reaction energy (kcal/mol) | barrier (kcal/mol) | kind |
|---|---|---|---|
| CC1NN1CP.N=C=NOS | +15.4 ± 0.8 | 43.7 ± 0.8 |  |
| CC1NN1CPONC(N)=S | -56.5 ± 0.8 | 52.6 ± 0.9 |  |
| C[C@H]1NN1CP[C@@]1(N)NOS1 | -5.0 ± 0.8 | 56.8 ± 0.8 | addition |

# O=C1CC23[BH2-][S+]2C13

| product | reaction energy (kcal/mol) | barrier (kcal/mol) | kind |
|---|---|---|---|
| B=C1CC(=O)C1S | +25.6 ± 0.5 | 45.8 ± 0.5 |  |
| BC1=CC(=O)C1S | +8.2 ± 0.5 | 56.2 ± 0.5 |  |
| BC1=C(S)C(=O)C1 | +1.1 ± 0.5 | 59.1 ± 0.6 |  |

# C=NC1(C2CC2)CO1

| product | reaction energy (kcal/mol) | barrier (kcal/mol) | kind |
|---|---|---|---|
| C=NC(CO)=C1CC1 | +2.5 ± 0.6 | 61.0 ± 0.6 |  |
| C=NC1(C2CC2)[CH-][OH+]1 | +63.4 ± 0.6 | 73.3 ± 0.6 | [1,2] hydrogen shift |

# O=C1OCC2=C1COC2

| product | reaction energy (kcal/mol) | barrier (kcal/mol) | kind |
|---|---|---|---|
| O=C=C1COCC1C=O | +21.6 ± 0.4 | 57.8 ± 0.4 |  |
| C=C1C(=O)OCC1C=O | -4.3 ± 0.4 | 67.8 ± 0.4 |  |

# C=NCC1(N(C)C(=C)C)CC1

| product | reaction energy (kcal/mol) | barrier (kcal/mol) | kind |
|---|---|---|---|
| [CH-]=C(C)[NH+](C)C1(CN=C)CC1 | +67.5 ± 0.8 | 73.0 ± 0.8 | [1,3] hydrogen shift |
| C=NC[C@]12C[C@H]1C[C@H](C)N2C | -14.4 ± 0.8 | 109.0 ± 0.8 |  |
| C.C#CN(C)C1(CN=C)CC1 | +40.9 ± 0.8 | 122.4 ± 0.8 | loss of methane |

# CC(C)(CNO)C(=O)Br

| product | reaction energy (kcal/mol) | barrier (kcal/mol) | kind |
|---|---|---|---|
| C=NO.CC(C)=C(O)Br | +31.0 ± 0.6 | 45.1 ± 0.6 |  |
| CC1(C)CNOC1(O)Br | +0.3 ± 0.6 | 45.9 ± 0.6 |  |
| CC(C)(C=N)C(=O)Br.O | -24.2 ± 0.6 | 61.3 ± 0.6 | loss of water |
| C=NO.CC(C)C(=O)Br | +12.3 ± 0.6 | 93.9 ± 0.8 |  |

# OC1=NCC1CSS

| product | reaction energy (kcal/mol) | barrier (kcal/mol) | kind |
|---|---|---|---|
| OC12NCC1CS2=S | +15.1 ± 0.6 | 23.5 ± 0.6 |  |
| C=N/C(O)=C/CSS | +1.9 ± 0.6 | 36.6 ± 0.6 | ring opening |
| O=C1NCC1CSS | -16.1 ± 0.6 | 47.4 ± 0.6 | [1,3] hydrogen shift |
| C1N=C2SSCC12.O | +15.7 ± 0.6 | 58.1 ± 0.6 | loss of water |
| O=C=NCCCSS | -23.4 ± 0.6 | 73.8 ± 0.6 |  |

# O=C=N[C@]12CC[C@H]1O2

| product | reaction energy (kcal/mol) | barrier (kcal/mol) | kind |
|---|---|---|---|
| O=C1N=C2CCC2O1 | -15.6 ± 0.6 | 34.0 ± 0.6 | [1,3] shift of a group |
| O=C=NC(=O)C1CC1 | -34.9 ± 0.6 | 44.1 ± 0.6 |  |
| O=C1CCC2OC2=N1 | +8.1 ± 0.6 | 62.8 ± 0.6 | [1,3] shift of a group |
| O=C=NC1(O)C=CC1 | -11.0 ± 0.6 | 65.1 ± 0.6 |  |

# N=C=NC=O.NC1=CCCB1

| product | reaction energy (kcal/mol) | barrier (kcal/mol) | kind |
|---|---|---|---|
| N=C1N=CO[BH-]2CCC1C2=[NH2+] | -35.6 ± 0.8 | 2.4 ± 0.8 | cycloaddition |
| N=C1N=COC2CC[BH-]1C2=[NH2+] | -0.5 ± 0.8 | 24.5 ± 0.8 | cycloaddition |

# O=C=CN1C[C@H]2O[C@H]21

| product | reaction energy (kcal/mol) | barrier (kcal/mol) | kind |
|---|---|---|---|
| C=CO/C=N/C=C=O | -36.3 ± 0.6 | 33.0 ± 2.1 |  |
| O=C=CN1CC1C=O | -25.6 ± 0.6 | 38.9 ± 0.6 |  |
| O=CC1CN=CC1=O | -70.4 ± 0.6 | 38.9 ± 0.6 |  |
| O=C=CN1C=C(O)C1 | -14.6 ± 0.6 | 45.8 ± 0.6 |  |
| O=C=CN1C=CC1O | -19.7 ± 0.6 | 64.5 ± 0.6 |  |
| C#CO.C1=N[C@@H]2O[C@H]12 | +52.9 ± 0.6 | 73.4 ± 0.6 |  |

# C=C(C(C)=O)N(CC)PCC

| product | reaction energy (kcal/mol) | barrier (kcal/mol) | kind |
|---|---|---|---|
| C=C(O)C(=C)N(CC)PCC | +10.3 ± 0.8 | 68.5 ± 0.8 | [1,3] hydrogen shift |